Computed reactions, easiest found (gas phase, electronic energies; reactants and products apart; closed-shell steps only; machine-learned potential)

CC(C=C=O)CP

| product | barrier (kcal/mol) | reaction energy (kcal/mol) |
|---|---|---|
| C[C@H]1CP[C@H]1C=O | 43 ± 1 | -6 ± 1 |
| C[C@H]1CP[C@@H]1C=O | 49 ± 2 | -8 ± 1 |
| CC1CPC(=O)C1 | 51 ± 1 | -25 ± 1 |
| C[C@H]1[C@H](P)[C@@H]1C=O | 64 ± 2 | +4 ± 1 |
| CC(=O)/C=C/CP | 81 ± 1 | -8 ± 1 |
| O=C1CC(CP)C1 | 81 ± 1 | -2 ± 1 |
| OC1=CC(CP)C1 | 87 ± 1 | +13 ± 1 |

C=C1N=CCC1(OC)C(C)C

| product | barrier (kcal/mol) | reaction energy (kcal/mol) |
|---|---|---|
| COC1(C(C)C)C=CN=C1C | 77 ± 1 | +2 ± 1 |

C=NC(=O)C(=O)/C(=N/C)OC

| product | barrier (kcal/mol) | reaction energy (kcal/mol) |
|---|---|---|
| COC1=[N+](C)CN=C([O-])C1=O | 17 ± 1 | +9 ± 1 |
| C.C=NC(=O)C(=O)C(=O)N=C | 71 ± 1 | +6 ± 1 |
| C=NC(=O)C(=O)/C=N/C.C=O | 86 ± 1 | +19 ± 1 |

CO/C(F)=N/CCl

| product | barrier (kcal/mol) | reaction energy (kcal/mol) |
|---|---|---|
| C=NC(F)(Cl)OC | 41 ± 1 | +10 ± 1 |
| CN(CCl)C(=O)F | 57 ± 1 | -25 ± 1 |
| FC1(NCCl)CO1 | 77 ± 1 | +15 ± 1 |
| COC#N.FCCl | 100 ± 1 | +27 ± 1 |

CN1C(=O)OCCC1O

| product | barrier (kcal/mol) | reaction energy (kcal/mol) |
|---|---|---|
| CNC(=O)OCCC=O | 48 ± 1 | +4 ± 1 |
| C/N=C(\O)OCCC=O | 51 ± 1 | +24 ± 1 |
| C/N=C/CCOC(=O)O | 66 ± 1 | +8 ± 1 |
| C=CC(O)N(C)C(=O)O | 82 ± 1 | +7 ± 1 |
| CCOC(=O)N(C)C=O | 91 ± 1 | -6 ± 1 |

C[C@H](C=S)[C@H](O)CCN

| product | barrier (kcal/mol) | reaction energy (kcal/mol) |
|---|---|---|
| C/C=C/S.NCCC=O | 38 ± 1 | +18 ± 1 |
| C/C=C/S.NC/C=C/O | 48 ± 1 | +28 ± 1 |
| C/C=C(\O)CCN.C=S | 54 ± 1 | +28 ± 1 |
| C/C(=C/S)C(O)CCN | 55 ± 1 | +2 ± 1 |
| C=C[C@@H](O)[C@H](C)C=S.N | 72 ± 1 | +19 ± 1 |
| C=CC(O)CCN.C=S | 74 ± 2 | +32 ± 1 |
| CC(C=S)/C=C/CN.O | 76 ± 1 | +18 ± 1 |

C/C(N)=C(\C)OC(=N)C=N

| product | barrier (kcal/mol) | reaction energy (kcal/mol) |
|---|---|---|
| CC(=O)C(C)N.N#CC=N | 43 ± 1 | +7 ± 1 |

C=C1SCSC1C

| product | barrier (kcal/mol) | reaction energy (kcal/mol) |
|---|---|---|
| CC1SCCC1=S | 60 ± 2 | -4 ± 1 |
| C=C1C(C)S[S+]1[CH2-] | 70 ± 2 | +46 ± 1 |
| C/C=C(\C)SC=S | 73 ± 1 | +10 ± 1 |
| C=S.CC1CC1=S | 76 ± 1 | +60 ± 1 |
| C=C=C(C)SCS | 83 ± 1 | +31 ± 1 |
| C=C1CCSCS1 | 98 ± 1 | +1 ± 1 |

N=C1CC(=O)N1.NCCNP

| product | barrier (kcal/mol) | reaction energy (kcal/mol) |
|---|---|---|
| N=C(CC(N)=O)NCCNP | 44 ± 1 | -32 ± 1 |
| N=C(CC=O)NPNCCN | 53 ± 1 | -22 ± 1 |

CCCC/N=C(/C)NC

| product | barrier (kcal/mol) | reaction energy (kcal/mol) |
|---|---|---|
| C=C(NC)NCCCC | 61 ± 1 | +4 ± 1 |
| CN[C@]1(C)NCC[C@H]1C | 79 ± 1 | -5 ± 1 |

C=C=COC1(C)NC=C1CC

| product | barrier (kcal/mol) | reaction energy (kcal/mol) |
|---|---|---|
| C=C(C=O)C1NC(C)=C1CC | 29 ± 1 | -36 ± 1 |
| C=CC=O.CCC1=CN=C1C | 47 ± 1 | +17 ± 1 |
| C=C=CO.CCC1=CN=C1C | 62 ± 1 | +42 ± 1 |

NCC1=NC=C(Br)C(N)([SiH3])C1

| product | barrier (kcal/mol) | reaction energy (kcal/mol) |
|---|---|---|
| NC[C@H]1C[C@]2(N)[SiH2][C@]2(Br)C=N1 | 41 ± 1 | +12 ± 1 |
| N=C[C@H]1C[C@@](N)([SiH3])C(Br)=CN1 | 49 ± 1 | +3 ± 1 |
| NC[C@]12C[C@](N)([SiH2]1)[C@@H](Br)C=N2 | 56 ± 1 | -1 ± 1 |
| NC[C@H]1C[C@]2([SiH3])N[C@]2(Br)C=N1 | 62 ± 1 | +14 ± 1 |
| NC[C@H]1N=C[C@]2(Br)[C@H]1[C@]2(N)[SiH3] | 68 ± 1 | +15 ± 1 |
| NCC1=NCC(Br)=C(N)C1[SiH3] | 70 ± 1 | -9 ± 1 |